Calculated relative energies of isomers, eV (electronic energies, gas phase; best shapes found)

isomer,energy
S=C1C=COCC1,0.00
SC1=CCOC=C1,0.42 ± 0.02
C=C/C(S)=C\C=O,0.48 ± 0.02
SC1=C[C@H]2O[C@H]2C1,0.79 ± 0.02
S[C@]12C=CO[C@H]1C2,0.94 ± 0.02

isomer,energy
Nc1nc(O)ncc1-c1cccs1,0.00
Nc1nc(=O)[nH]cc1-c1cccs1,0.04 ± 0.04
N=c1[nH]c(=O)[nH]cc1-c1cccs1,0.07 ± 0.04
Nc1[nH]c(=O)ncc1-c1cccs1,0.34 ± 0.04
N=C1N=C([O-])[NH+]=CC1c1cccs1,2.03 ± 0.04

isomer,energy
C#CC(=O)NC,0.00
C#C/C(O)=N\C,0.51 ± 0.02
C=C=C(O)N=C,0.96 ± 0.02
CN=C=C=CO,1.02 ± 0.02

isomer,energy
N=C(F)/C=C1/C=CS1,0.00
C#C/C(S)=C/C(=N)F,0.43 ± 0.02
C=C1[C@H]2C(F)=NS[C@@H]12,0.61 ± 0.02
C#CC(=S)CC(=N)F,0.62 ± 0.02
C#CC1C=C(F)NS1,1.13 ± 0.02
C#C/C=C\C(F)=[NH+]/[S-],1.48 ± 0.02

isomer,energy
C[C@H]1SCCC[C@H]1O,0.00
CCCSC(C)C=O,0.46 ± 0.02
CCSCCCC=O,0.49 ± 0.02
CCC(O)CCC=S,0.72 ± 0.02

isomer,energy
Nc1nc(O)ncc1O,0.00
Nc1nc(=O)[nH]cc1O,0.12 ± 0.03
N=c1[nH]c(=O)[nH]cc1O,0.14 ± 0.03
NC1=NC(=O)NCC1=O,0.27 ± 0.03
Nc1[nH]c(=O)ncc1O,0.46 ± 0.03
N=CC(O)C(=N)N=C=O,1.37 ± 0.03